Calculated reaction energies (gas phase, no zero-point energy; products apart; machine-learned potential, ±0.02 eV)

CC1(O)CCCN1
→ CC(=O)CCCN: reaction energy 0.10 eV
→ CC1=NCCC1.O: reaction energy 0.31 eV  (loss of water)
→ C=C1CCCN1.O: reaction energy 0.67 eV  (loss of water)
→ CC1=CCCN1.O: reaction energy 0.64 eV  (loss of water)
→ CCCNC(C)=O: reaction energy -0.46 eV
→ C.O=C1CCCN1: reaction energy -0.26 eV  (loss of methane)
→ C.OC1=NCCC1: reaction energy 0.24 eV  (loss of methane)
→ C=NC(C)(O)CC: reaction energy 0.57 eV